Lowest calculated barriers found (gas phase, no zero-point energy; relative to separate molecules; products apart, ions in contact; machine-learned potential)

reaction, reaction energy, barrier (kcal/mol)
C=C1C(=O)SC(O)=NP1C>>C=C1C(=O)SC(=O)NP1C  -12 ± 1  33 ± 1
C=C1C(=O)SC(O)=NP1C>>C=C(C(=O)S)P(C)N=C=O  -7 ± 1  45 ± 1
C=C1C(=O)SC(O)=NP1C>>C=C(C(O)=S)P(C)N=C=O  -5 ± 1  51 ± 1
C=C1C(=O)SC(O)=NP1C>>CP1C(=C=O)CN1C(O)=S  16 ± 1  61 ± 1
C=C1C(=O)SC(O)=NP1C>>CP1N2C(=O)SC(=O)C21C  -4 ± 1  73 ± 1
C/C=C(\O)C1CNP1O>>CC/C(O)=C/CNP=O  -15 ± 1  24 ± 1
C/C=C(\O)C1CNP1O>>C/C=C(\O)CCNP=O  -18 ± 1  58 ± 2
C/C=C(\O)C1CNP1O>>CC1C(O)=CCNP1O  -16 ± 1  58 ± 1
C/C=C(\O)C1CNP1O>>CC/C(O)=C\C/N=P\O  2 ± 1  61 ± 1
NC1(Cl)NCNO1>>[Cl-].[NH2+]=C1NCNO1  -1 ± 1  1 ± 1
NC1(Cl)NCNO1>>N=C(Cl)NCNO  2 ± 1  50 ± 1
NC1(Cl)NCNO1>>Cl.N=C1NCNO1  6 ± 1  54 ± 1
NC1(Cl)NCNO1>>N/C(Cl)=N\CNO  5 ± 1  59 ± 1
CC1ON1/N=C(/Cl)OOF>>CC=O.N#[N+]C(=O)Cl.[O-]F  -39 ± 2  15 ± 1
CC1ON1/N=C(/Cl)OOF>>CC1O/[N+]1=N\C(=O)Cl.[O-]F  4 ± 2  17 ± 1
CCOC(=N)OC(C)N>>CC=N.CCOC(N)=O  -4 ± 1  28 ± 1
CCOC(=N)OC(C)N>>CC=N.CCOC(=N)O  14 ± 1  40 ± 1
CCOC(=N)OC(C)N>>C=C.CC(N)OC(N)=O  -2 ± 1  51 ± 1
CCOC(=N)OC(C)N>>C=C.CC(N)OC(=N)O  16 ± 1  72 ± 1
CCOC(=N)OC(C)N>>C=COC(=N)OCC.N  24 ± 1  79 ± 1
C#CNCC=C.CC(=O)N(C)O>>C=CCN=C=CC(C)(O)N(C)O  -16 ± 1  26 ± 1